[R]NC(=O)NC(C)(C)C ([1,3] hydrogen shift): calculated barriers for 5 substituents R (electronic energies, gas phase; closed-shell steps only; lowest routes found; from a machine-learned potential, ±3 kJ/mol)

R = methoxy: CONC(=O)NC(C)(C)C → CON/C(O)=N\C(C)(C)C

barrier, kJ/mol
CC(=O)NC(=O)NC(C)(C)C → CC(=O)N/C(O)=N\C(C)(C)C: 251
CC(=O)CNC(=O)NC(C)(C)C → CC(=O)CN/C(O)=N\C(C)(C)C: 208
CC(C)(C)NC(N)=O → CC(C)(C)/N=C(\N)O: 198
CC(C)(C)NC(=O)NCF → CC(C)(C)/N=C(/O)NCF: 199
CONC(=O)NC(C)(C)C → CON/C(O)=N\C(C)(C)C: 202